Calculated reactions (gas phase, no zero-point energy; products apart; ±0.7 kcal/mol)

reactant: N=[C:1]1[NH:2][N:3]1C(Cl)=[S:4]
product: N=[C:1]=[N:2]/[N:3]=C(/Cl)[SH:4]
bonds: broken C1–N3, N2–H5; formed S4–H5
barrier: 11.8 kcal/mol
reaction energy: -22.6 kcal/mol

reactant: N=[C:1]1N[N:2]1C(Cl)=[S:3]
product: N=[c:1]1[nH][n:2]c(Cl)[s:3]1
bonds: broken C1–N2; formed C1–S3
barrier: 19.0 kcal/mol
reaction energy: -48.6 kcal/mol

reactant: N=[C:1]1[NH:2][N:3]1C(Cl)=[S:4]
product: ClC1=[N:3][S:4]1.N=[C:1]=[NH:2]
bonds: broken C1–N3, N2–N3; formed N3–S4
barrier: 23.6 kcal/mol
reaction energy: 0.7 kcal/mol

reactant: ClC([N:3]1N[C:2]1=[NH:1])=[S:4]
product: Cl/C(=[N:3]\N[C:2]#[N:1])[SH:4]
bonds: broken N1–H5, C2–N3; formed S4–H5
barrier: 29.6 kcal/mol
reaction energy: -25.6 kcal/mol

reactant: SC[C@@]1([OH:2])OC[C@H](S)OC1=[NH:1]
product: SC[C@@]1([O-:2])OC[C@H](S)OC1=[NH2+:1]
bonds: broken O2–H3; formed N1–H3
barrier: 28.3 kcal/mol
reaction energy: 26.0 kcal/mol

reactant: O[C@]1(CS)OC[C@H:3]([SH:4])[O:2]C1=[NH:1]
product: OC(CS)(OC[CH:3]=[S:4])C([NH2:1])=[O:2]
bonds: broken O2–C3, S4–H5; formed N1–H5
barrier: 41.5 kcal/mol
reaction energy: -6.1 kcal/mol

reactant: N=C1[C@@](O)(CS)OC[C@H:2]([SH:3])[O:1]1
product: N=C(C(O)(CS)OC[CH:2]=[S:3])[OH:1]
bonds: broken O1–C2, S3–H4; formed O1–H4
barrier: 44.5 kcal/mol
reaction energy: 7.3 kcal/mol

reactant: O[C@]1(CS)OC[C@H](S)[O:3][C:2]1=[NH:1]
product: O[C@](CS)(OC[C@H](S)[OH:3])[C:2]#[N:1]
bonds: broken N1–H4, C2–O3; formed O3–H4
barrier: 63.6 kcal/mol
reaction energy: 7.1 kcal/mol